[R]C=CSC(C=C)CC(=O)O ([3,3] sigmatropic shift): computed barriers for 5 substituents R (gas phase, no zero-point energy; lowest routes found; machine-learned potential, ±4 kJ/mol)

R = trifluoromethyl: C=CC(CC(=O)O)S/C=C/C(F)(F)F → O=C(O)C/C=C/CC(C=S)C(F)(F)F

barrier relative to R = H, reaction energy (kJ/mol)
propargyl: -27, -12
hydroxy: -21, -14
dimethylphosphino: -17, -6
trifluoromethyl: 3, -9
H: 0, -11
(R = H: 126 kJ/mol)